Easiest reactions found, calculated (electronic energies, gas phase; reactants and products apart; machine-learned potential)

reaction, barrier, reaction energy (kJ/mol)
C/C=C/NBO.CCC1=C(Cl)NO1>>CC[C@H](NBO)[C@]1(CC)ON=C1Cl  109 ± 4  -156 ± 4
C/C=C/NBO.CCC1=C(Cl)NO1>>CC[C@]1([C@H](C)CNBO)ON=C1Cl  124 ± 4  -156 ± 4
C/C=C/NBO.CCC1=C(Cl)NO1>>C=C[C@H](NBO)[C@]1(CC)ON[C@H]1Cl  156 ± 4  -91 ± 4
C=CC(C)(N)N.CC1=NC1(C)O>>CC1=N[C@]1(C)O[C@H](C)C(C)(N)N  211 ± 4  -81 ± 4
N#C/C=C\CN.P>>N#CCC(P)CN  191 ± 2  -97 ± 2
N#C/C=C\CN.P>>N=C(P)/C=C\CN  224 ± 2  -12 ± 2
N#C/C=C\CN.P>>N=C=CC(P)CN  255 ± 2  +15 ± 2
C=C1N2NC12N.CCOC(N)O>>CC1=NN=C1N.CCOC(N)O  144 ± 4  -100 ± 4
C=C1N2NC12N.CCOC(N)O>>C=C1[N-]NC1=[NH2+].CCOC=O.N  148 ± 4  -12 ± 4
CC1=C(Cl)C(N)N1O>>CC(=N\O)/C(Cl)=C/N  42 ± 2  -95 ± 2
CC1=C(Cl)C(N)N1O>>CC(=N\O)/C(Cl)=C\N  80 ± 2  -94 ± 2
CC1=C(Cl)C(N)N1O>>CC1=N[C@H](N)[C@@]1(O)Cl  199 ± 3  -178 ± 2
CC1=C(Cl)C(N)N1O>>CC1=C(Cl)C(N)=N1.O  206 ± 9  -9 ± 3
CC1=C(Cl)C(N)N1O>>C[C@]1(O)N2[C@H](N)[C@@]21Cl  206 ± 9  -72 ± 2
CC1=C(Cl)C(N)N1O>>CC1=NC1(Cl)C=N.O  223 ± 2  -63 ± 2
CC1=C(Cl)C(N)N1O>>CC1=C(Cl)[NH2+]C(O)[N-]1  263 ± 3  -90 ± 2
BO.C[Si](C)(C)/C=C/C#N>>C[Si](C)(C)CC(BO)C#N  57 ± 3  -143 ± 3
BO.C[Si](C)(C)/C=C/C#N>>C[Si](C)(C)C(BO)CC#N  80 ± 3  -148 ± 3
BO.C[Si](C)(C)/C=C/C#N>>C[Si](C)(C)/C=C/C=N/BO  90 ± 3  -131 ± 3
BO.C[Si](C)(C)/C=C/C#N>>BO.C[Si](C)(C)C=C=C=N  370 ± 3  +163 ± 3
N#C/C=C\c1ccccc1.S>>N=C(S)/C=C\c1ccccc1  205 ± 3  -11 ± 3
N#C/C=C\c1ccccc1.S>>N#CC(S)/C=C1/C=CC=CC1  206 ± 3  +70 ± 3
N#C/C=C\c1ccccc1.S>>N=C=CC(S)c1ccccc1  215 ± 3  +43 ± 3
N#C/C=C\c1ccccc1.S>>N#C/C=C\C1=CC(S)CC=C1  242 ± 9  +59 ± 3
N#C/C=C\c1ccccc1.S>>N#C/C=C\C1=CC=CCC1S  247 ± 3  +50 ± 3
C[SiH](C)C(N)N>>C[Si](C)(N)CN  187 ± 2  -119 ± 2
C[SiH](C)C(N)N>>C[SiH](C)C=N.N  236 ± 2  +56 ± 2
C[SiH](C)C(N)N>>C[Si-](C)C(N)[NH3+]  259 ± 2  +232 ± 2
C[SiH](C)C(N)N>>C[Si]1(C)NC1N.[H][H]  322 ± 2  +131 ± 2
C[SiH](C)C(N)N>>C.C[Si@H]1N[C@H]1N  349 ± 2  +112 ± 2
C[SiH](C)C(N)N>>C=[Si](C)C(N)N.[H][H]  373 ± 2  +240 ± 2
C[SiH2]CC#CC(C)=O>>C=C=C=C(C)O[SiH2]C  220 ± 2  -17 ± 2
C[SiH2]CC#CC(C)=O>>C[SiH2]C=C=C=C(C)O  240 ± 2  +61 ± 2
C[SiH2]CC#CC(C)=O>>C=C=CC(C)=O.C=[SiH2]  252 ± 2  +218 ± 2
C[SiH2]CC#CC(C)=O>>CC(O)=C=C1C[SiH]1C  272 ± 2  +114 ± 2
N.N#C/C=C\C(F)(F)F>>N#CCC(N)C(F)(F)F  167 ± 3  -93 ± 3
N.N#C/C=C\C(F)(F)F>>N=C=CC(N)C(F)(F)F  172 ± 3  +14 ± 3
N.N#C/C=C\C(F)(F)F>>N#CC(N)CC(F)(F)F  187 ± 3  -81 ± 3
N.N#C/C=C\C(F)(F)F>>N.N=C=C=CC(F)(F)F  201 ± 3  +152 ± 3
N.N#C/C=C\C(F)(F)F>>N=C(N)/C=C\C(F)(F)F  237 ± 3  -43 ± 3
C=CC=C.N#C/C=C/c1cccs1>>N#C[C@H]1CC=CC[C@@H]1c1cccs1  88 ± 4  -166 ± 4
C=CC=C.N#C/C=C/c1cccs1>>N#C/C=C/[C@]12CC=CC[C@H]1C=CS2  139 ± 4  -72 ± 4
F.N#C/C=C/C=O>>N#CC(F)/C=C\O  117 ± 2  +5 ± 2
F.N#C/C=C/C=O>>N#C/C=C/C(O)F  151 ± 2  -37 ± 2
F.N#C/C=C/C=O>>N=C(F)/C=C/C=O  200 ± 2  -20 ± 2
F.N#C/C=C/C=O>>N#CCC(F)C=O  227 ± 2  -37 ± 2
F.N#C/C=C/C=O>>N#CC(F)CC=O  228 ± 2  -26 ± 2
F.N#C/C=C/C=O>>N=C=CC(F)C=O  265 ± 2  +69 ± 2
F.N#C/C=C/C=O>>C=CC#N.O=CF  273 ± 2  -5 ± 2